Calculated relative energies of isomers, eV (electronic energies, gas phase; best shapes found; from a machine-learned potential, ±0.03 eV)

CC[C@@]1(SC)CPC[C@@H]1C < CC[C@@]1(SC)CPC[C@H]1C < C=C(C)C(CC)(CP)SC
0.00, 0.01, 0.88

---

C/C=C(\CC)C(C)OCBr < C/C=C/C(C)(CC)OCBr < CC[C@@H]1[C@@H](C)[C@]1(C)OCBr
0.00, 0.11, 0.39

---

N/C=N/OC(=O)S < N/C=N/OC(O)=S < N=CNOC(O)=S
0.00, 0.22, 0.66

---

C=CC1=NOCCC1C < C=CC(=N/O)/C(C)=C/C < C=C/C(N=O)=C(\C)CC < C/C=C(/N=O)C1(C)CC1
0.00, 0.21, 0.90, 1.08

---

CC/C=C/C(=N/O)OCO < CCCC1=C(NO)OCO1 < CCC=C=C(NO)OCO
0.00, 0.41, 1.32

---

CC1=NNC=C=C1C(N)O < CC1=[NH+][N-]C=C=C1C(N)O < C#C/C(=C(/C)N=N)C(N)O
0.00, 0.05, 0.86